Easiest reactions found, calculated (electronic energies, gas phase; relative to separate molecules; products apart, ions in contact; closed-shell steps only)

From CC(C)N(O)C=O
  C=CC.O/C=N/O   barrier 58.8 ± 0.5 kcal/mol; energy change 31.2 ± 0.5 kcal/mol  (loss of propene)
  CC(C)O/C=N/O   barrier 69.8 ± 0.5 kcal/mol; energy change 12.5 ± 0.5 kcal/mol  ([1,3] shift of a group)
  CC(C)=NC=O.O   barrier 71.8 ± 0.5 kcal/mol; energy change -18.5 ± 0.5 kcal/mol  (loss of water)
  C=O.CC(C)=NO   barrier 76.4 ± 0.5 kcal/mol; energy change 26.7 ± 0.5 kcal/mol  (loss of formaldehyde)

From CC1=CSNO1.CCC#CN=O
  CCC1=C=NO[C@@]2(C)ONS[C@@H]12   barrier 18.6 ± 0.9 kcal/mol; energy change -36.1 ± 0.9 kcal/mol  ([4+2] cycloaddition)
  CCC1=C=NO[C@@H]2SNO[C@]12C   barrier 20.7 ± 0.8 kcal/mol; energy change -29.8 ± 0.8 kcal/mol  ([4+2] cycloaddition)
  C=C1C=[S+]NO1.CCC#C[N-]O   barrier 33.7 ± 2.2 kcal/mol; energy change 19.8 ± 2.2 kcal/mol  (hydrogen transfer between molecules)

From CC[C@@H](O)[C@@H](C)CCP
  C/C=C/C(C)CCP.O   barrier 70.8 ± 0.6 kcal/mol; energy change 12.7 ± 0.6 kcal/mol  (loss of water)
  CCC=O.CCCCP   barrier 88.3 ± 0.6 kcal/mol; energy change 13.3 ± 0.6 kcal/mol
  C=P.CCC(O)C(C)C   barrier 92.1 ± 2.1 kcal/mol; energy change 23.4 ± 0.6 kcal/mol
  C=C(C)C(O)CC.CP   barrier 94.0 ± 2.1 kcal/mol; energy change 19.9 ± 0.6 kcal/mol
  C.CCC(O)/C=C/CP   barrier 94.6 ± 2.1 kcal/mol; energy change 19.4 ± 0.6 kcal/mol  (loss of methane)

From CC1=CCCC1(O)C=O
  C[C@@]12C=CC[C@]1(O)[C@@H]2O   barrier 51.6 ± 0.4 kcal/mol; energy change 22.8 ± 0.4 kcal/mol
  CC1=C(O)CCC1.[C-]#[O+]   barrier 51.8 ± 0.4 kcal/mol; energy change 2.0 ± 0.4 kcal/mol  (loss of carbon monoxide)
  C=C1[C@@H]2CC[C@@]1(O)[C@@H]2O   barrier 63.2 ± 0.4 kcal/mol; energy change 27.3 ± 0.4 kcal/mol
  C=O.CC1=C(O)CC=C1   barrier 63.3 ± 0.4 kcal/mol; energy change 29.9 ± 0.4 kcal/mol  (loss of formaldehyde)
  CC1=CCCC1=O.[C-]#[O+].[H][H]   barrier 65.0 ± 0.5 kcal/mol; energy change 19.6 ± 0.4 kcal/mol
  C=C=CCC/C(O)=C/O   barrier 65.2 ± 0.4 kcal/mol; energy change 40.9 ± 0.4 kcal/mol
  CC1=CCC=C1C=O.O   barrier 70.0 ± 0.4 kcal/mol; energy change 9.4 ± 0.4 kcal/mol  (loss of water)
  C/C=C/CCC(=O)C=O   barrier 92.7 ± 0.4 kcal/mol; energy change 13.6 ± 0.4 kcal/mol
  CC/C=C(/C)C(=O)C=O   barrier 94.0 ± 0.4 kcal/mol; energy change 13.8 ± 0.4 kcal/mol

From C=NCC=C=O.N=CC1(Cl)CO1
  C=NCC1NC=C(Cl)COC1=O   barrier 28.8 ± 0.8 kcal/mol; energy change -56.9 ± 0.8 kcal/mol
  O=C=CCNC/N=C\C1(Cl)CO1   barrier 43.1 ± 0.8 kcal/mol; energy change -13.4 ± 0.8 kcal/mol  (addition)

From CC1=C=NC=C1
  C=C1C=CN=C1   barrier 37.3 ± 2.1 kcal/mol; energy change -64.5 ± 2.0 kcal/mol  ([1,3] hydrogen shift)
  CC1=C=N[C]C1   barrier 51.1 ± 2.1 kcal/mol; energy change 20.9 ± 2.1 kcal/mol  ([1,2] hydrogen shift)
  CC1=C=CC=N1   barrier 64.9 ± 2.1 kcal/mol; energy change -0.1 ± 2.1 kcal/mol  ([1,5] shift of a group)

From CC1CN(C(C)(O)CF)C1
  CC(=O)CF.CC1CNC1   barrier 42.9 ± 0.7 kcal/mol; energy change 17.2 ± 0.7 kcal/mol
  C.CC1CN(C(=O)CF)C1   barrier 77.0 ± 0.7 kcal/mol; energy change -0.7 ± 0.7 kcal/mol  (loss of methane)
  CC(=O)N1CC(C)C1.CF   barrier 78.8 ± 0.7 kcal/mol; energy change 1.3 ± 0.7 kcal/mol  (loss of fluoromethane)
  C=NCCC.CC(=O)CF   barrier 80.3 ± 2.1 kcal/mol; energy change 8.9 ± 0.7 kcal/mol

From CC/C(=C\N)N(C)[SiH2]F
  CC/C(=N\C)C(N)[SiH2]F   barrier 28.6 ± 0.7 kcal/mol; energy change 13.8 ± 0.6 kcal/mol  ([1,3] shift of a group)
  C.C=C(C=N)N(C)[SiH2]F   barrier 70.5 ± 0.7 kcal/mol; energy change 16.3 ± 0.6 kcal/mol  (loss of methane)
  CC.CN([C]C=N)[SiH2]F   barrier 92.0 ± 0.6 kcal/mol; energy change 58.3 ± 0.6 kcal/mol  (loss of ethane)

From C=C1N=C=CC(C)=C1OCC
  C=C=C(OCC)/C(C)=C\C#N   barrier 17.2 ± 2.1 kcal/mol; energy change -24.6 ± 2.1 kcal/mol  (ring opening)
  C=C.C=C1N=C=CC(C)C1=O   barrier 49.1 ± 2.1 kcal/mol; energy change 12.4 ± 2.1 kcal/mol  (loss of ethylene)
  CCOc1c(C)c#cnc1C   barrier 93.0 ± 2.1 kcal/mol; energy change 1.1 ± 2.2 kcal/mol  ([1,5] hydrogen shift)

From C[C@@](O)(CO)[C@]1(C)ON2S[C@H]21
  C[C@]1([C@](C)(O)CO)[CH-][S+]=NO1   barrier 46.0 ± 2.1 kcal/mol; energy change -0.3 ± 0.8 kcal/mol  (ring opening)

From CO/N=C(/CCS)C(=O)F
  CO/N=C1/CCSC1(O)F   barrier 46.1 ± 0.7 kcal/mol; energy change -1.8 ± 0.7 kcal/mol
  CON1SCC/C1=C(/O)F   barrier 57.3 ± 0.8 kcal/mol; energy change 20.1 ± 0.7 kcal/mol
  CON/C(=C\CS)C(=O)F   barrier 69.2 ± 0.7 kcal/mol; energy change 5.3 ± 0.7 kcal/mol  ([1,3] hydrogen shift)
  CO/C(F)=C(/CCS)N=O   barrier 71.7 ± 0.7 kcal/mol; energy change 30.9 ± 0.7 kcal/mol  ([1,5] shift of a group)
  C=S.CO/N=C(/C)C(=O)F   barrier 82.5 ± 0.7 kcal/mol; energy change 25.4 ± 0.7 kcal/mol

From C[C@@]1(F)NNC[C@@H]1N
  CC1=NNCC1N.F   barrier 40.4 ± 0.6 kcal/mol; energy change 5.7 ± 0.6 kcal/mol  (loss of hydrogen fluoride)
  C[C@@H]1NNC[C@]1(N)F   barrier 70.1 ± 0.6 kcal/mol; energy change -0.3 ± 0.6 kcal/mol
  CC1(F)C=CNN1.N   barrier 74.6 ± 0.6 kcal/mol; energy change 12.8 ± 0.6 kcal/mol  (loss of ammonia)